Loss of hydrogen sulfide: 6 computed examples (gas phase, electronic energies; closed-shell steps only; ±0.6 kcal/mol)

(barrier; kcal/mol)
CC(NCS)C(F)=C=O | C=NC(C)C(F)=C=O.S | 42.9
CC#CC#CNC(C)S | CC#CC#C/N=C/C.S | 50.5
CN1CCC=C1SC([SiH3])SS | CN1CCC=C1SC([SiH3])=S.S | 65.6
O=C(O)C[C@@H]1N[C@H]1S | O=C(O)CC1C=N1.S | 68.8
S[C@@H]1N[C@@H]1c1ccccc1 | C1=NC1c1ccccc1.S | 69.7
NCC(S)CCl | N/C=C/CCl.S | 76.4